[R]CN=C=O with methylborane (addition): computed barriers against R (electronic energies, gas phase; relative to separate molecules; lowest routes found; ±0.6 kcal/mol)

R = carboxymethyl: BC.O=C=NCCC(=O)O → CBO/C=N/CCC(=O)O

barrier relative to R = H, reaction energy (kcal/mol)
- H  0.0  -40.1
- cyanomethyl  +0.9  -41.7
- methylthio  +0.9  -40.1
- trifluoromethyl  +1.1  -41.6
- difluoromethyl  +1.2  -41.7
- silyl  +1.8  -39.8
- carboxymethyl  +2.3  -40.5
- fluoromethyl  +3.8  -39.5
(R = H: 5.2 kcal/mol)